Calculated reaction path (gas phase, no zero-point energy; machine-learned potential, ±0.03 eV)

CC(C)=C/C(F)=C/CN → C=C/C(F)=C\C(C)(C)N ([1,5] shift of a group)

21
reactant, positions in Å
C 1.421 -0.023 -1.533
C -0.033 0.203 -1.817
C -0.431 0.091 -3.259
C -0.956 0.486 -0.886
C -0.758 0.581 0.555
F -1.527 1.562 1.099
C 0.005 -0.160 1.358
C 0.110 0.005 2.839
N -0.064 -1.302 3.484
H 2.027 0.424 -2.323
H 1.651 -1.091 -1.521
H 1.719 0.397 -0.577
H -1.494 0.271 -3.399
H -0.197 -0.905 -3.643
H 0.129 0.804 -3.866
H -1.973 0.680 -1.207
H 0.564 -0.969 0.910
H -0.598 0.764 3.176
H 1.111 0.359 3.092
H 0.052 -1.211 4.484
H -1.009 -1.631 3.330

21
transition state, 3.27 eV above the reactant
C 1.488 -0.424 -0.954
C 0.013 -0.152 -0.848
C -0.805 -1.133 -1.648
C -0.532 1.164 -0.771
C -0.383 1.830 0.425
F -1.484 2.563 0.782
C 0.493 1.490 1.464
C -0.115 0.269 2.107
N -0.233 -0.828 1.046
H 1.774 -0.215 -1.987
H 1.719 -1.471 -0.752
H 2.079 0.214 -0.310
H -1.871 -0.993 -1.484
H -0.532 -2.160 -1.408
H -0.601 -0.981 -2.709
H -1.416 1.375 -1.359
H 1.494 1.269 1.110
H -1.119 0.457 2.483
H 0.496 -0.136 2.911
H 0.443 -1.564 1.199
H -1.156 -1.242 0.999

21
product, 0.18 eV relative to the reactant
C 1.278 -0.746 -0.578
C -0.242 -0.616 -0.572
C -0.786 -1.197 -1.881
C -0.698 0.826 -0.496
C -0.371 1.784 0.376
F -0.921 3.008 0.143
C 0.493 1.850 1.552
C 0.722 0.860 2.420
N -0.758 -1.351 0.598
H 1.695 -0.243 -1.450
H 1.555 -1.801 -0.628
H 1.719 -0.319 0.317
H -1.875 -1.143 -1.900
H -0.492 -2.244 -1.975
H -0.400 -0.654 -2.744
H -1.385 1.150 -1.268
H 0.932 2.827 1.710
H 0.263 -0.111 2.295
H 1.377 1.025 3.262
H -0.595 -2.343 0.464
H -1.763 -1.229 0.654

Changing bonds at start, saddle and product (Å; atoms numbered as listed): C8–N9 1.47, 1.53, 3.22; C2–N9 5.51, 2.03, 1.47